Addition, calculated barrier and reaction energy (gas phase, electronic energies; relative to separate molecules; from a machine-learned potential)

(barrier, reaction energy; kcal/mol)
C#C/C(C)=N/N.O=C=C1N=C[C]N1 | CC(=C=CC1=C[N-]C(=C=O)N1)N=[NH2+] | 6.5 ± 0.9 | -40.1 ± 2.2
NC(N)=C1CN1.NNC(=O)F | NN(C(=O)F)C(N)(N)C1CN1 | 14.3 ± 0.8 | -27.0 ± 0.8
ClCOC1=CC1.N=C1C=NCO1 | N=C1OC=N[C@H]1[C@H]1C[C@@H]1OCCl | 23.9 ± 0.8 | -55.4 ± 0.8
CCC(S)C=N.NN1[SiH2]C1S | CC[C@H](S)[C@H](N)NN1[SiH2][C@@H]1S | 38.4 ± 0.8 | -18.6 ± 0.8
C=C(C#N)CF.C=CC(O)(F)S | C=CC(O)(F)SC(=N)C(=C)CF | 47.2 ± 0.8 | -12.5 ± 0.8
C=NC(S)CS.CC(=S)CC#N | C=NC(CS)SC(=N)CC(C)=S | 52.7 ± 0.8 | -9.0 ± 0.8